Computed reactions, easiest found (electronic energies, gas phase; reactants and products apart; closed-shell steps only)

reactant: CSC(S)(Br)C=O
product: Br.CSC(=S)C=O
reaction energy: 10.1 ± 0.5 kcal/mol
barrier: 25.9 ± 0.5 kcal/mol

reactant: CSC(S)(Br)C=O
product: C[SH+]C([S-])(Br)C=O
reaction energy: 25.3 ± 0.5 kcal/mol
barrier: 36.3 ± 0.5 kcal/mol

reactant: CSC(S)(Br)C=O
product: CS.O=CC(=S)Br
reaction energy: 20.0 ± 0.5 kcal/mol
barrier: 43.4 ± 0.5 kcal/mol

reactant: CSC(S)(Br)C=O
product: C=S.O/C=C(\S)Br
reaction energy: 31.0 ± 0.5 kcal/mol
barrier: 48.3 ± 0.5 kcal/mol


reactant: C=N[C@@H](C)[C@@](N)(S)N=O
product: C=N[C@@H](C)[C@@](N)([S-])[NH+]=O
reaction energy: 10.7 ± 0.6 kcal/mol
barrier: 24.6 ± 0.6 kcal/mol

reactant: C=N[C@@H](C)[C@@](N)(S)N=O
product: C/C=N/CO/N=C(\N)S
reaction energy: -19.5 ± 0.6 kcal/mol
barrier: 33.7 ± 0.6 kcal/mol

reactant: C=N[C@@H](C)[C@@](N)(S)N=O
product: C=CN=C.N/C(S)=N\O
reaction energy: 3.1 ± 0.6 kcal/mol
barrier: 34.6 ± 0.7 kcal/mol

reactant: C=N[C@@H](C)[C@@](N)(S)N=O
product: C/C=N/C.NC(=S)N=O
reaction energy: 7.5 ± 0.6 kcal/mol
barrier: 37.2 ± 0.8 kcal/mol

reactant: C=N[C@@H](C)[C@@](N)(S)N=O
product: C=N[C@@H](C)[C@@]1(N)SN1O
reaction energy: 0.6 ± 0.6 kcal/mol
barrier: 41.5 ± 2.1 kcal/mol

reactant: C=N[C@@H](C)[C@@](N)(S)N=O
product: C/C=N/C.N=C(S)N=O
reaction energy: 17.0 ± 0.7 kcal/mol
barrier: 49.4 ± 0.7 kcal/mol


reactant: CCCCC1=NN1
product: CCCCN=C=N
reaction energy: -44.9 ± 0.5 kcal/mol
barrier: 32.5 ± 2.1 kcal/mol

reactant: CCCCC1=NN1
product: CCCC1N=C1N
reaction energy: -26.3 ± 0.5 kcal/mol
barrier: 54.8 ± 2.1 kcal/mol

reactant: CCCCC1=NN1
product: CCCNC1=NC1
reaction energy: -19.4 ± 0.5 kcal/mol
barrier: 77.5 ± 2.1 kcal/mol


reactant: CN(C)C1=CC(Cl)CC1
product: CN(C)C1(Cl)C=CCC1
reaction energy: 2.1 ± 0.6 kcal/mol
barrier: 18.7 ± 0.6 kcal/mol

reactant: CN(C)C1=CC(Cl)CC1
product: CN(C)[C@@]12CC[C@]1(Cl)C2
reaction energy: 37.1 ± 0.6 kcal/mol
barrier: 83.1 ± 2.1 kcal/mol

reactant: CN(C)C1=CC(Cl)CC1
product: C=C(/C=C(\C)Cl)N(C)C
reaction energy: 18.2 ± 0.6 kcal/mol
barrier: 99.0 ± 0.6 kcal/mol


reactant: C=C(C)/N=C(\Cl)CC
product: CCC1(Cl)CC(C)=N1
reaction energy: 4.4 ± 0.6 kcal/mol
barrier: 47.5 ± 0.6 kcal/mol

reactant: C=C(C)/N=C(\Cl)CC
product: C/C=C(/Cl)N=C(C)C
reaction energy: 2.7 ± 0.6 kcal/mol
barrier: 61.7 ± 0.6 kcal/mol

reactant: C=C(C)/N=C(\Cl)CC
product: C=C(C)N/C(Cl)=C/C
reaction energy: 7.6 ± 0.6 kcal/mol
barrier: 70.7 ± 0.6 kcal/mol


reactant: CCN=C(CN)CN
product: C=C(CN)/N=C/C.N
reaction energy: 8.8 ± 0.6 kcal/mol
barrier: 57.2 ± 0.6 kcal/mol

reactant: CCN=C(CN)CN
product: CCNC1(CN)CN1
reaction energy: 13.1 ± 0.6 kcal/mol
barrier: 71.7 ± 0.6 kcal/mol


reactant: C=N/C(CO)=C(/C)SC
product: C=[S+][C-](C)/C(CO)=N\C
reaction energy: 23.9 ± 0.6 kcal/mol
barrier: 34.7 ± 0.6 kcal/mol

reactant: C=N/C(CO)=C(/C)SC
product: CSC1(C)CN=C1CO
reaction energy: -3.1 ± 0.6 kcal/mol
barrier: 38.7 ± 0.6 kcal/mol

reactant: C=N/C(CO)=C(/C)SC
product: CC/N=C(/CO)C(C)=S
reaction energy: -10.1 ± 0.6 kcal/mol
barrier: 53.8 ± 0.6 kcal/mol

reactant: C=N/C(CO)=C(/C)SC
product: C=O.CN=C=C(C)SC
reaction energy: 24.0 ± 0.6 kcal/mol
barrier: 56.3 ± 0.6 kcal/mol

reactant: C=N/C(CO)=C(/C)SC
product: CC1(C)SCN=C1CO
reaction energy: -30.0 ± 0.7 kcal/mol
barrier: 64.5 ± 2.1 kcal/mol

reactant: C=N/C(CO)=C(/C)SC
product: CC1SCCN=C1CO
reaction energy: -25.6 ± 0.6 kcal/mol
barrier: 76.9 ± 0.7 kcal/mol


reactant: C1=C2CCP2C1.CC1=C(Cl)NO1
product: C[C@@]1([C@H]2CP3CC[C@H]23)ON=C1Cl
reaction energy: -67.7 ± 0.8 kcal/mol
barrier: 8.0 ± 0.8 kcal/mol


reactant: CCC1(CO)CCCCC1=O
product: C=O.CCC1=C(O)CCCC1
reaction energy: 30.8 ± 0.5 kcal/mol
barrier: 37.7 ± 0.4 kcal/mol

reactant: CCC1(CO)CCCCC1=O
product: CC[C@@]12CCCC[C@]1(O)OC2
reaction energy: 15.1 ± 0.5 kcal/mol
barrier: 54.2 ± 0.5 kcal/mol

reactant: CCC1(CO)CCCCC1=O
product: C=CCCC(C=O)(CC)CO
reaction energy: 29.1 ± 0.4 kcal/mol
barrier: 86.1 ± 0.5 kcal/mol

reactant: CCC1(CO)CCCCC1=O
product: CC/C(=C\CCCC=O)CO
reaction energy: 27.4 ± 0.4 kcal/mol
barrier: 86.4 ± 0.5 kcal/mol

reactant: CCC1(CO)CCCCC1=O
product: C=O.CCC1CCCCC1=O
reaction energy: 21.0 ± 0.4 kcal/mol
barrier: 97.5 ± 0.5 kcal/mol


reactant: CC1=COSC1.COC1(F)CN1
product: CO[C@@]1(F)CN1[C@]1(C)COSC1
reaction energy: -14.5 ± 0.9 kcal/mol
barrier: 65.5 ± 0.8 kcal/mol


reactant: C=C(C)CC(O)C=O
product: C=C(C)C.O=CC=O
reaction energy: 20.1 ± 0.3 kcal/mol
barrier: 45.1 ± 0.3 kcal/mol

reactant: C=C(C)CC(O)C=O
product: CC1=C[C@@H](O)[C@@H](O)C1
reaction energy: -9.6 ± 0.3 kcal/mol
barrier: 56.5 ± 0.3 kcal/mol

reactant: C=C(C)CC(O)C=O
product: C=C(C)C[C@@H]1O[C@H]1O
reaction energy: 16.5 ± 0.3 kcal/mol
barrier: 57.1 ± 0.3 kcal/mol

reactant: C=C(C)CC(O)C=O
product: CC1(C)CC(O)=CO1
reaction energy: -2.8 ± 0.3 kcal/mol
barrier: 65.9 ± 0.5 kcal/mol

reactant: C=C(C)CC(O)C=O
product: C=C(C)C/C(O)=C\O
reaction energy: 8.6 ± 0.3 kcal/mol
barrier: 76.4 ± 0.3 kcal/mol

reactant: C=C(C)CC(O)C=O
product: C=C1C[C@@H](O)[C@@H](O)C1
reaction energy: -6.1 ± 0.3 kcal/mol
barrier: 78.7 ± 0.3 kcal/mol

reactant: C=C(C)CC(O)C=O
product: C[C@@H]1CO[C@H](C=O)C1
reaction energy: -5.7 ± 0.3 kcal/mol
barrier: 78.9 ± 0.4 kcal/mol


reactant: N[C@@H](Br)[C@]1(CO)OCO[C@@H]1F
product: Br.N=C[C@]1(CO)OCO[C@@H]1F
reaction energy: 21.1 ± 0.8 kcal/mol
barrier: 24.7 ± 0.8 kcal/mol

reactant: N[C@@H](Br)[C@]1(CO)OCO[C@@H]1F
product: N[C@H](CO)[C@@]1(Br)OCO[C@@H]1F
reaction energy: 4.5 ± 0.8 kcal/mol
barrier: 62.2 ± 0.8 kcal/mol

reactant: N[C@@H](Br)[C@]1(CO)OCO[C@@H]1F
product: N[C@@H](Br)[C@@]1(F)OCO[C@H]1CO
reaction energy: 0.9 ± 0.8 kcal/mol
barrier: 81.9 ± 0.8 kcal/mol